Easiest reactions found, calculated (gas phase, electronic energies; reactants and products apart; from a machine-learned potential)

{"reactant": "C=NNCCF.C[C@@H]1C[C@@]1(F)S", "reactions_kj_mol": [{"product": "C[C@@H]1C[C@@]1(F)SCNNCCF", "barrier": 160, "reaction_energy": -45, "error": 4, "type": "addition"}]}

---

{"reactant": "F[C@@H]1C2=C(Cl)N[C@@]1(F)SB2", "reactions_kj_mol": [{"product": "B=C1C(Cl)=[NH+][C@@](F)([S-])[C@@H]1F", "barrier": 164, "reaction_energy": 139, "error": 3, "type": "ring opening"}, {"product": "FC1=NC(Cl)=C(BS)C1F", "barrier": 242, "reaction_energy": -142, "error": 3}, {"product": "F.FC1=NC(Cl)=C2BSC12", "barrier": 252, "reaction_energy": -63, "error": 3, "type": "loss of hydrogen fluoride"}]}

---

{"reactant": "C/C(=C\\S)CN", "reactions_kj_mol": [{"product": "CC(C=S)CN", "barrier": 207, "reaction_energy": 5, "error": 2}]}

---

{"reactant": "C=C[C@@H]1N(N)S[C@]1(C)F", "reactions_kj_mol": [{"product": "C=C[C@H](N=[NH2+])[C@@](C)(F)[S-]", "barrier": 113, "reaction_energy": 61, "error": 9, "type": "ring opening"}, {"product": "C/C=C/C(C)(F)SN=N", "barrier": 224, "reaction_energy": -45, "error": 3}]}

---

{"reactant": "C=C(C)OC(C)C#CSN", "reactions_kj_mol": [{"product": "CC=C=C(CC(C)=O)SN", "barrier": 116, "reaction_energy": -95, "error": 3, "type": "[3,3] sigmatropic shift"}, {"product": "C=C(C)OC(C)=C=C=S.N", "barrier": 231, "reaction_energy": -15, "error": 3, "type": "loss of ammonia"}]}

---

{"reactant": "CC(O)(N=N)C(Cl)=C=CF", "reactions_kj_mol": [{"product": "C/C(O)=C(Cl)\\C=C\\F.N#N", "barrier": 44, "reaction_energy": -312, "error": 3, "type": "loss of nitrogen"}, {"product": "C/C(O)=C(Cl)/C=C/F.N#N", "barrier": 58, "reaction_energy": -297, "error": 3, "type": "loss of nitrogen"}, {"product": "CC(=O)N=N.FCC#CCl", "barrier": 219, "reaction_energy": 86, "error": 3}, {"product": "C=C(O)N=N.FCC#CCl", "barrier": 249, "reaction_energy": 108, "error": 3}, {"product": "CC1(N=N)OC(CF)=C1Cl", "barrier": 348, "reaction_energy": 3, "error": 3}]}